Calculated start, saddle point and product (gas phase, electronic energies; ±1.8 kJ/mol)

CC#CPCN → C=N.CC=C=P

Start (Å)
P -0.325 -0.901 -1.620
C 1.287 -1.507 -0.901
C -0.858 0.093 -0.262
C -1.186 0.875 0.605
C -1.607 1.795 1.655
N 2.287 -0.458 -0.767
H -1.111 -2.039 -1.322
H 1.118 -1.961 0.073
H 1.669 -2.281 -1.568
H -1.198 2.790 1.485
H -1.276 1.449 2.632
H -2.693 1.874 1.672
H 1.933 0.278 -0.169
H 2.481 -0.037 -1.666

Saddle point (Å), 182 kJ/mol above the start
P -0.962 -1.422 -1.595
C 1.473 -1.355 -0.769
C -1.134 -0.257 -0.394
C -0.674 0.628 0.388
C -1.030 1.811 1.209
N 1.737 -0.241 -0.111
H -1.249 -2.550 -0.781
H 1.269 -2.243 -0.187
H 1.780 -1.487 -1.798
H -0.517 2.696 0.834
H -0.717 1.666 2.242
H -2.101 1.994 1.187
H 0.600 0.246 0.373
H 2.047 0.485 -0.753

Product (Å), 87 kJ/mol from the start
P -1.610 -1.264 -1.559
C 2.188 -1.274 -0.793
C -1.073 -0.289 -0.351
C -0.611 0.592 0.502
C -1.457 1.625 1.188
N 2.603 -0.197 -0.258
H -1.966 -2.360 -0.728
H 1.725 -2.025 -0.162
H 2.257 -1.496 -1.858
H -1.075 2.624 0.979
H -1.428 1.484 2.269
H -2.490 1.569 0.855
H 0.453 0.564 0.728
H 3.007 0.416 -0.964

Changing bonds at start, saddle and product (Å; atoms numbered as listed): P1–C2 1.87, 2.57, 3.87; N6–H13 1.01, 1.33, 2.49; C4–H13 3.27, 1.33, 1.09